[R]c1ccc[nH]1 with formic acid (addition): calculated barriers for 5 substituents R (gas phase, electronic energies; relative to separate molecules; lowest routes found; ±0.7 kcal/mol)

R = difluoromethyl: FC(F)c1ccc[nH]1.O=CO → O=CO[C@@H]1C=CN[C@H]1C(F)F

| R | barrier (kcal/mol) | reaction energy (kcal/mol) |
|---|---|---|
| hydroxymethyl | 35.2 | 7.8 |
| fluoro | 39.2 | 0.5 |
| methoxy | 40.0 | 5.5 |
| difluoromethyl | 37.5 | 7.7 |
| 4-pyridyl | 41.5 | 11.7 |